Calculated barriers (gas phase, no zero-point energy; relative to separate molecules; closed-shell steps only; machine-learned potential)

C/C=C/C(=O)F.N/C(F)=C(\N)S

| product | barrier (kcal/mol) |
|---|---|
| CC[C@@H](C(=O)F)[C@@](N)(F)C(N)=S | 20.1 ± 0.8 |
| C[C@@H](CC(=O)F)[C@](N)(S)C(=N)F | 27.2 ± 0.8 |

C=CCC(CCC#N)(OC)OC

| product | barrier (kcal/mol) |
|---|---|
| C=C/C=C(\CCC#N)OC.CO | 65.2 ± 0.9 |
| C=CC.COC(=CCC#N)OC | 69.3 ± 0.9 |
| COC1(OC)CC=C=NC(C)C1 | 69.7 ± 0.8 |
| C=CC=C(OC)OC.CCC#N | 108.9 ± 0.8 |
| C=CC(CCCC#N)(OC)OC | 124.6 ± 0.9 |

C#CNOCO.N=C1C=C1N=O

| product | barrier (kcal/mol) |
|---|---|
| C#C[NH+](OCO)C1C(=N)/C1=N/[O-] | 11.9 ± 0.8 |

C#CC1=C[C@@H](O)[C@H](O)C1

| product | barrier (kcal/mol) |
|---|---|
| C#CC1=CC(O)C=C1.O | 66.6 ± 0.4 |
| C#CC(=C)CC(O)C=O | 70.9 ± 2.0 |
| C#C[C@H]1C[C@@H](O)[C@@H]2O[C@@H]21 | 74.6 ± 0.4 |
| C#C/C(C)=C/C(O)C=O | 88.0 ± 0.4 |
| C#C/C(=C/CO)CC=O | 89.9 ± 0.4 |

C=C(C)SCCOC

| product | barrier (kcal/mol) |
|---|---|
| C=COC.CC(C)=S | 48.0 ± 0.6 |
| CC1(C)COCCS1 | 87.3 ± 0.6 |
| C=C=C.COCCS | 92.5 ± 0.6 |
| COC1CSC1(C)C | 92.9 ± 0.6 |

CNOCC(NC)C(C)=N

| product | barrier (kcal/mol) |
|---|---|
| C=N.CNC(CO)C(C)=N | 60.2 ± 0.7 |
| CN.CNC1COCC1=N | 72.5 ± 2.1 |
| C/N=C\C(C)=N.CNOC | 74.8 ± 2.1 |

CC[C@@H]1C[C@]1([SiH3])Cl

| product | barrier (kcal/mol) |
|---|---|
| CCC/C=C(\[SiH3])Cl | 66.4 ± 2.1 |
| CC/C(C)=C(/[SiH3])Cl | 66.7 ± 0.5 |
| C=C(CC)C([SiH3])Cl | 67.7 ± 0.5 |

C=C(C)/C(C)=C/C(C)(N)O

| product | barrier (kcal/mol) |
|---|---|
| C=C(C)/C(C)=C/C(C)=O.N | 40.4 ± 0.7 |
| CC1=C(C)[C@@H]([C@](C)(N)O)C1 | 41.8 ± 0.7 |
| C=C(C)C(=C)/C=C(\C)O.N | 53.6 ± 0.7 |
| C=C(C)/C(C)=C/C(C)=N.O | 54.2 ± 0.7 |

COCCC(OC)(OC)P(C)C

| product | barrier (kcal/mol) |
|---|---|
| CO.COC/C=C(\OC)P(C)C | 66.7 ± 0.8 |
| C=CC(OC)(OC)P(C)C.CO | 69.3 ± 0.8 |

COC(Cc1ccc(N)cc1)OC

| product | barrier (kcal/mol) |
|---|---|
| COC(CC1=CCC(N)=C=C1)OC | 105.3 ± 0.9 |

C1=CC2COC(=N2)S1

| product | barrier (kcal/mol) |
|---|---|
| O=C1SC=CC2CN12 | 32.7 ± 0.6 |
| N#COC/C=C\C=S | 40.1 ± 0.6 |
| [C]1CC2COC(=N2)S1 | 59.4 ± 0.6 |

C=C(Br)C(C=N)[SiH2]C

| product | barrier (kcal/mol) |
|---|---|
| C=C(Br)/C(=C/N)[SiH2]C | 55.9 ± 0.6 |
| Br.C=C=C(C=N)[SiH2]C | 59.0 ± 0.6 |
| C[SiH2]C1C=C(Br)CN1 | 60.9 ± 0.6 |
| C[SiH2][C@@H]1C=NC[C@@H]1Br | 91.1 ± 0.6 |